Calculated reactions and barriers (gas phase, electronic energies; products apart, ions in contact; closed-shell steps only; machine-learned potential)

CC1=C[C@:1]([CH3:2])([NH2:3])[C@H](C)[C@@H]1C → CC1=C[C:1](=[CH2:2])[C@H](C)[C@@H]1C.[NH3:3] (loss of ammonia): broken C1–N3, C2–H4; formed N3–H4; ΔE 51 ± 3 kJ/mol   barrier 305 ± 3 kJ/mol

C[C@@H]1[C@H](C)[C:1](C)=[CH:2][C@]1(C)[NH2:3] → C[C@@H]1[C@H](C)[C@@:1]2(C)[CH2:2][C@]1(C)[NH:3]2 (rearrangement): broken N3–H4; formed C1–N3, C2–H4; ΔE 55 ± 3 kJ/mol   barrier 313 ± 9 kJ/mol

C[C@@H]1[C@H](C)[C:1](C)=[CH:2][C@]1(C)[NH2:3] → C[C@@H]1[C@H](C)[C@@H:1](C)[C@H:2]2[C@]1(C)[NH:3]2 (rearrangement): broken N3–H4; formed C1–H4, C2–N3; ΔE 60 ± 3 kJ/mol   barrier 330 ± 3 kJ/mol

CC1=[CH:1][C@:2](C)([NH2:3])[C@H](C)[C@@H]1C → CC([C@@H](C)[C@@H](C)[C:2](C)=[NH:3])=[CH2:1] (rearrangement): broken C1–C2, N3–H4; formed C1–H4; ΔE 50 ± 3 kJ/mol   barrier 402 ± 3 kJ/mol

OC(=C(CF)[O:2][SH:3])[OH:1] → OC(C(CF)=[O:2])=[O:1].[SH2:3] (loss of hydrogen sulfide): broken O1–H4, O2–S3; formed S3–H4; ΔE -115 ± 2 kJ/mol   barrier 74 ± 9 kJ/mol

OC(=C(OS)[CH2:2][F:3])[OH:1] → OC(C(OS)=[CH2:2])=[O:1].[FH:3] (loss of hydrogen fluoride): broken O1–H4, C2–F3; formed F3–H4; ΔE -55 ± 2 kJ/mol   barrier 91 ± 2 kJ/mol

OC(=C(CF)[O:2][SH:3])[OH:1] → OC(C(CF)=[OH+:2])=[O:1].[SH-:3] (fragmentation): broken O1–H4, O2–S3; formed O2–H4; ΔE 52 ± 9 kJ/mol   barrier 115 ± 9 kJ/mol

FCC(OS)=[C:2]([OH:1])[OH:3] → FCC(OS)=[C:2]=[O:3].[OH2:1] (loss of water): broken O1–C2, O3–H4; formed O1–H4; ΔE 92 ± 2 kJ/mol   barrier 217 ± 2 kJ/mol

O[C:1](O)=[C:2](CF)O[SH:3] → O[CH:1](O)[C:2]1(CF)O[S:3]1 (rearrangement): broken S3–H4; formed C1–H4, C2–S3; ΔE 3 ± 2 kJ/mol   barrier 261 ± 2 kJ/mol